Easiest reactions found, calculated (gas phase, no zero-point energy; products apart; closed-shell steps only; ±1.7 kJ/mol)

Reactant: CSC(F)Cl
Product: Cl.[CH2-]/[S+]=C/F
Reaction energy: 257 kJ/mol
Barrier: 247 kJ/mol

Reactant: CSC(F)Cl
Product: C[S+](F)[CH-]Cl
Reaction energy: 151 kJ/mol
Barrier: 259 kJ/mol

Reactant: CSC(F)Cl
Product: F.[CH2-]/[S+]=C\Cl
Reaction energy: 186 kJ/mol
Barrier: 277 kJ/mol

Reactant: CSC(F)Cl
Product: CF.S=CCl
Reaction energy: 94 kJ/mol
Barrier: 351 kJ/mol

Reactant: CSC(F)Cl
Product: CCl.FC=S
Reaction energy: 72 kJ/mol
Barrier: 359 kJ/mol

* * *

Reactant: COCC(F)Cl
Product: CO/C=C/F.Cl
Reaction energy: 84 kJ/mol
Barrier: 264 kJ/mol

Reactant: COCC(F)Cl
Product: CO/C=C/Cl.F
Reaction energy: 49 kJ/mol
Barrier: 291 kJ/mol

Reactant: COCC(F)Cl
Product: CO/C=C\Cl.F
Reaction energy: 53 kJ/mol
Barrier: 291 kJ/mol

Reactant: COCC(F)Cl
Product: C=C(F)Cl.CO
Reaction energy: 76 kJ/mol
Barrier: 324 kJ/mol

Reactant: COCC(F)Cl
Product: COC(Cl)CF
Reaction energy: -14 kJ/mol
Barrier: 326 kJ/mol